[1,6] hydrogen shift, calculated (gas phase, no zero-point energy; closed-shell steps only; from a machine-learned potential)

(reaction energy; kJ/mol)
- C=C=NO/C(=N\C)C(C)C → C=C[N-]OC(=[N+]=C)C(C)C: +90 ± 9
- C#CC(=O)C1CCNC1 → C=C=C([O-])C1CC=[NH+]C1: +182 ± 3
- CNN/C(C)=N\C(C)=C\F → C[N-]NC(C)=[N+]=C(C)CF: +59 ± 3
- CSC1=C(C(=O)CO)S1 → C=[S+][C-]1S/C1=C(/O)CO: +152 ± 3
- CSC#COC#CCO → CSC=C=[O+][C-]=C=CO: +114 ± 9
- ONC=C=C=CBr → [O-]/[NH+]=C\C#CCBr: -50 ± 2
- C=NN=C=C(C)C(=O)C#N → C=C([C]/N=N/C)C(=O)C#N: +76 ± 3